Calculated reactions (gas phase, electronic energies; closed-shell steps only)

reaction, barrier (eV)
C=C=C(C)CCF>>C=CF.CC#CC  2.55 ± 0.02
C=C=C(C)CCF>>C=C=C(C)C=C.F  2.71 ± 0.02
C=C=C(C)CCF>>C=CC(=C)CCF  3.07 ± 0.02
C=C=C(C)CCF>>CC1=CCC(F)C1  4.57 ± 0.02
NCC1=C=NCN=C1>>C=N/C=C(\C#N)CN  0.20 ± 0.02
NCC1=C=NCN=C1>>C#N.C=NC#CCN  1.44 ± 0.03
F[C@]12NC[C@@]1(Br)S2>>FC1(Br)NCC1=S  0.58 ± 0.02
F[C@]12NC[C@@]1(Br)S2>>C=[NH+]/C(F)=C(\[S-])Br  1.65 ± 0.03
F[C@]12NC[C@@]1(Br)S2>>FC(=S)C1(Br)CN1  2.02 ± 0.03
F[C@]12NC[C@@]1(Br)S2>>FC1=NCC1(S)Br  2.16 ± 0.02
F[C@]12NC[C@@]1(Br)S2>>FC1(Br)CNC1=S  2.51 ± 0.09
F[C@]12NC[C@@]1(Br)S2>>FC1(S)NC=C1Br  2.97 ± 0.09